Calculated relative energies of isomers, kcal/mol (gas phase, no zero-point energy; best shapes found; from a machine-learned potential, ±0.7 kcal/mol)

| isomer | energy |
|---|---|
| CN(C=N)C(=O)C(O)Cl | 0 |
| CO/C(=N/C=N)C(O)Cl | 20 |
| COC(/N=C\N)=C(\O)Cl | 28 |
| COC(=C\O)/N=C\NCl | 63 |

---

| isomer | energy |
|---|---|
| CCC1=NC=C(C)C(S)O1 | 0 |
| CC[C@H]1N=C[C@H](C)C(=S)O1 | 2 |
| CCC1N=CC(C)=C(S)O1 | 5 |
| C[C@H]1[C@@H]2N=C[C@@]1(C)[C@@H](S)O2 | 8 |
| CC/C=N\C=C(\C)C(=O)S | 8 |